Easiest reactions found, calculated (electronic energies, gas phase; products apart)

# C[C@@H]1OC(C)(C)[C@@H]2C=C12
* CC(C)=O.CC=C1C=C1, Ea = 41.5 ± 0.4 kcal/mol; energy change +11.9 ± 0.4 kcal/mol
* CC1C=C=CC(C)(C)O1, Ea = 75.7 ± 2.1 kcal/mol; energy change -9.9 ± 0.4 kcal/mol

---

# C#CC1=C(SCC)OC1CC
* C#C/C(=C\CC)C(=O)SCC, Ea = 21.9 ± 0.8 kcal/mol; energy change -29.4 ± 0.8 kcal/mol
* C#C/C(=C/CC)C(=O)SCC, Ea = 26.6 ± 0.8 kcal/mol; energy change -26.5 ± 0.8 kcal/mol
* C=C=C=C(O/C=C/C)SCC, Ea = 59.4 ± 0.8 kcal/mol; energy change +8.6 ± 0.8 kcal/mol